Computed activation energies (electronic energies, gas phase; closed-shell steps only)

reaction, barrier (kJ/mol)
CC1(F)CCCCC1=O >> C=C1CCCCC1=O.F  243 ± 3
CC1(F)CCCCC1=O >> CC1=CCCCC1=O.F  249 ± 3
CC1(F)CCCCC1=O >> C[C@]12CCCC[C@@]1(F)O2  275 ± 3
CC1(F)CCCCC1=O >> C=CCC(C)(F)C(=C)O  332 ± 3
CC1(F)CCCCC1=O >> C=CCC/C(O)=C(\C)F  332 ± 3
CC1(F)CCCCC1=O >> C=CCCC(C)(F)C=O  346 ± 3
CC1(F)CCCCC1=O >> C[C@]1(F)CCC[C@H]1C=O  359 ± 9
CC1(F)CCCCC1=O >> C/C(F)=C/CCCC=O  363 ± 3
CC1(F)CCCCC1=O >> C[C@]1(F)[C@H]2CCC[C@]21O  390 ± 3
CC1(F)CCCCC1=O >> C=C(F)CCCCC=O  392 ± 3
CC1(F)CCCCC1=O >> C[C@H]1CCC(=O)[C@]1(C)F  461 ± 9
CC1(F)CCCCC1=O >> C[C@H]1CC(=O)[C@@](C)(F)C1  481 ± 3
CC/C(C)=C(/N)BP >> CC[C@]1(C)B(P)[C@@H]1N  163 ± 3
CC/C(C)=C(/N)BP >> C=C(CC)C(=N)BP.[H][H]  289 ± 2
CC1=C(Br)C(=O)C(Cl)C1 >> CC1=C(Br)C(=O)C=C1.Cl  273 ± 3
CC1=C(Br)C(=O)C(Cl)C1 >> CC1=C(Br)C(O)=C(Cl)C1  328 ± 3
CC1=C(Br)C(=O)C(Cl)C1 >> C=C1CC(Cl)C(O)=C1Br  402 ± 3
CC1=C(Br)C(=O)C(Cl)C1 >> CC1=CC(Cl)C(O)=C1Br  416 ± 3
O=C1O[C@H](Br)O[C@@H]1S >> Br.O=COC(=O)C=S  136 ± 2
O=C1O[C@H](Br)O[C@@H]1S >> O[C@@]12O[C@H](Br)O[C@@H]1S2  167 ± 2
O=C1O[C@H](Br)O[C@@H]1S >> O=C(C=S)OC(O)Br  210 ± 2
O=C1O[C@H](Br)O[C@@H]1S >> O=C1S[C@H]1O[C@H](O)Br  222 ± 3
O=C1O[C@H](Br)O[C@@H]1S >> O=CBr.O=CS.[C-]#[O+]  223 ± 2
O=C1O[C@H](Br)O[C@@H]1S >> O=CC(S)OC(=O)Br  309 ± 2
O=C1O[C@H](Br)O[C@@H]1S >> OC1=C(S)OC(Br)O1  343 ± 2